Loss of hydrogen chloride: 4 computed examples (gas phase, electronic energies; products apart; closed-shell steps only; ±0.6 kcal/mol)

barrier, reaction energy in kcal/mol
CC(N)=C=C=C(C)Cl → C=C=C=C=C(C)N.Cl: 61.4, +28.3
C=C=C(Cl)C(C=N)CC → C=C=C=C(C=N)CC.Cl: 67.8, +17.4
CO[C@@]1([C@H](O)Cl)C[C@H]1O → CO[C@@]1(C=O)C[C@H]1O.Cl: 28.6, +8.5
NC1=NOCC1(F)Cl → Cl.Nc1nocc1F: 50.7, +4.0